Computed reactions and their energies (gas phase, electronic energies; reactants and products apart; ±3 kJ/mol)

Reactant: OCN1CC[SiH]1C#CF
Product: C=NCC[SiH](O)C#CF
Reaction energy: -87 kJ/mol

Reactant: OCN1CC[SiH]1C#CF
Product: C=O.FC#C[SiH]1CCN1
Reaction energy: 82 kJ/mol

Reactant: OCN1CC[SiH]1C#CF
Product: OCN1CCC(F)=C=[SiH]1
Reaction energy: 35 kJ/mol

Reactant: OCN1CC[SiH]1C#CF
Product: O/C=N\CC[SiH2]C#CF
Reaction energy: 41 kJ/mol

Reactant: N[C@]1(O)SC[C@@H]1CS
Product: N=C(O)C(CS)CS
Reaction energy: -33 kJ/mol

Reactant: NCC(=O)OP.OC1=CN1
Product: NCC(O)(OP)N1C=C1O
Reaction energy: -53 kJ/mol

Reactant: C=NC1(CF)NCCO1
Product: C=N.FCC1=NCCO1
Reaction energy: 50 kJ/mol

Reactant: C=NC1(CF)NCCO1
Product: C/N=C(/CF)NCC=O
Reaction energy: -7 kJ/mol

Reactant: C=NC1(CF)NCCO1
Product: C=N/C(=C/F)NCCO
Reaction energy: 55 kJ/mol

Reactant: C=NC1(CF)NCCO1
Product: C=N/C(CF)=N/CCO
Reaction energy: 39 kJ/mol

Reactant: C=NC1(CF)NCCO1
Product: C=N/C(CF)=N\CCO
Reaction energy: 29 kJ/mol

Reactant: C=NC1(CF)NCCO1
Product: C/N=C(/CF)OCC=N
Reaction energy: 39 kJ/mol

Reactant: C=NC1(CF)NCCO1
Product: C=CNC(O)(CF)N=C
Reaction energy: 23 kJ/mol

Reactant: C=NC1(CF)NCCO1
Product: C=NC(CF)(N=C)OC
Reaction energy: 81 kJ/mol

Reactant: CNC/[O+]=C1/[BH-]2NC21
Product: C=NC.O=C1BNC1
Reaction energy: -55 kJ/mol

Reactant: BC(=N)C(N)(CO)N=O
Product: BC1=N[NH+]([O-])C1(N)CO
Reaction energy: 77 kJ/mol

Reactant: BC(=N)C(N)(CO)N=O
Product: BC(=N)/C(N)=[NH+]\[O-].C=O
Reaction energy: 78 kJ/mol